Addition, calculated reaction energy and barrier (electronic energies, gas phase; relative to separate molecules; closed-shell steps only; from a machine-learned potential)

reaction energy, barrier in kcal/mol
BO.COP(=O)(OC)OC>>CO[PH](OC)(OC)OBO  -3 ± 1  13 ± 1
FC1=C[C@@H]2O[C@H]12.O=c1oscc1O>>O=C1OS[C@H]([C@@H]2[C@@H](F)[C@H]3O[C@H]32)C1=O  -33 ± 1  30 ± 1
CO.COP(=O)(OC)OC>>COP(O)(CO)(OC)OC  +33 ± 1  75 ± 1
C=CC(S)CC.O/C=C1\CCN1>>CC[C@@H](S)CC[C@]1(C=O)CCN1  -37 ± 1  26 ± 1
CC1=C(N=S)N(C)O1.C[C@@H]1C[C@@]1(F)S>>CN1O[C@@](C)([C@@]2(C)C[C@@]2(F)S)/C1=N\S  -36 ± 2  41 ± 2
CC(=S)SSN.O[C@@H]1C[C@H]1Cl>>C[C@@](S)(O[C@@H]1C[C@H]1Cl)SSN  -9 ± 1  32 ± 1
COP(=O)(OC)OC.c1cc[nH]c1>>COP(O)(OC)(OC)n1cccc1  +24 ± 1  43 ± 1
C=P.COP(=O)(OC)OCc1ccc(Cl)cc1>>C=PP(O)(OC)(OC)OCc1ccc(Cl)cc1  +27 ± 1  51 ± 1
COP(=O)(OC)OCF.NO>>COP(O)(OC)(ON)OCF  +7 ± 1  30 ± 1
COP(=O)(OC)OCC(F)(F)F.P>>CO[PH](OC)(OP)OCC(F)(F)F  +27 ± 1  64 ± 1